Computed reactant, transition state and product (gas phase, no zero-point energy; ±0.3 kcal/mol)

CC(C)C(=O)OC=O → CC(C)=C=O.O=CO (loss of formic acid)

Reactant (Å):
C -1.37 0.41 -0.47
C 0.09 0.49 -0.03
C 0.37 1.76 0.76
C 0.47 -0.71 0.79
O 0.90 -0.72 1.89
O 0.16 -1.97 0.20
C 0.71 -2.30 -0.98
O 1.52 -1.67 -1.59
H -1.62 1.29 -1.05
H -1.56 -0.47 -1.09
H -2.03 0.37 0.39
H 0.73 0.46 -0.92
H 0.15 2.63 0.15
H 1.41 1.81 1.07
H -0.25 1.80 1.65
H 0.31 -3.27 -1.29

Transition state (Å), 40.5 kcal/mol above it:
C -1.42 0.36 -0.29
C -0.00 0.40 0.27
C 0.46 1.78 0.75
C 0.36 -0.59 1.18
O 0.89 -1.10 2.05
O 0.06 -2.27 -0.15
C 0.64 -2.08 -1.24
O 1.04 -0.95 -1.68
H -1.45 0.98 -1.18
H -1.70 -0.65 -0.56
H -2.14 0.75 0.43
H 0.68 -0.15 -0.74
H 0.47 2.44 -0.11
H 1.47 1.74 1.15
H -0.20 2.19 1.50
H 0.82 -2.94 -1.89

Product (Å), at 20.8 kcal/mol:
C -1.50 0.28 0.24
C -0.12 0.51 0.80
C 0.49 1.88 0.73
C 0.49 -0.45 1.48
O 1.05 -1.29 2.05
O -0.23 -2.52 -1.05
C 0.56 -2.06 -1.83
O 1.14 -0.86 -1.71
H -1.53 0.57 -0.81
H -1.80 -0.76 0.31
H -2.23 0.90 0.78
H 0.83 -0.46 -0.88
H 0.59 2.21 -0.31
H 1.48 1.91 1.19
H -0.14 2.61 1.25
H 0.90 -2.56 -2.73

Bond lengths, start to saddle to product (Å; atoms in order): C2–H12 1.09, 1.34, 2.15; C4–O6 1.42, 2.15, 3.34; O8–H12 2.37, 1.29, 0.98